Computed reactant, transition state and product (electronic energies, gas phase; machine-learned potential, ±0.6 kcal/mol)

O=C/C=C(/F)OC(=O)F → O=C(F)/C=C\OC(=O)F ([1,5] shift of a group)

Reactant (Å):
O 0.36 0.52 -1.67
C 0.82 -0.53 -1.26
C 0.46 -1.16 0.01
C -0.49 -0.66 0.81
F -0.87 -1.25 1.92
O -1.24 0.43 0.57
C -0.58 1.62 0.51
O 0.49 1.87 0.93
F -1.41 2.48 -0.02
H 1.56 -1.08 -1.86
H 0.95 -2.06 0.32

Transition state (Å), 10.0 kcal/mol above it:
O 0.27 0.72 -1.25
C 0.75 -0.42 -1.03
C 0.46 -1.19 0.10
C -0.55 -0.71 0.90
F -1.04 -1.44 1.86
O -1.14 0.41 0.77
C -0.32 1.54 0.13
O 0.57 1.98 0.77
F -1.26 2.25 -0.47
H 1.42 -0.82 -1.80
H 0.90 -2.15 0.28

Product (Å), at -14.9 kcal/mol:
O 0.02 0.75 -1.24
C 0.67 -0.40 -0.88
C 0.33 -1.17 0.16
C -0.79 -0.87 1.05
F -0.90 -1.81 2.00
O -1.56 0.04 1.01
C 0.03 1.78 -0.38
O 0.67 1.90 0.61
F -0.78 2.69 -0.86
H 1.46 -0.67 -1.56
H 0.89 -2.07 0.33

Bond lengths, start to saddle to product (Å; atoms in order): O6–C7 1.36, 1.53, 2.74; O1–C7 2.62, 1.71, 1.34